Computed barriers and reaction energies (gas phase, no zero-point energy; products apart; closed-shell steps only)

C=C1[C@@](C)(CC)[C@H](C)[NH:2][NH:1]1>>C=C1[C@@](C)(CC)[C@H](C)[NH2+:2][N-:1]1
broken N1–H3; formed N2–H3
energy change 122 ± 3 kJ/mol, Ea = 249 ± 3 kJ/mol

C=C1N[NH:1][C@@H:2]([CH3:3])[C@]1(C)CC>>C=C(N[NH2:1])C(C)(CC)[CH:2]=[CH2:3]
broken N1–C2, C3–H4; formed N1–H4
energy change 78 ± 3 kJ/mol, Ea = 311 ± 3 kJ/mol

C=[C:1]1[C@@](C)(CC)[C@H](C)[NH:3][NH:2]1>>C=[CH:1][C@@](C)(CC)[C@H](C)[N:3]=[NH:2]
broken C1–N2, N3–H4; formed C1–H4
energy change 54 ± 3 kJ/mol, Ea = 359 ± 9 kJ/mol

---

CN[PH:1][S:2]C(N)=[O:3]>>CN[PH:1][O:3]C(N)=[S:2]
broken P1–S2; formed P1–O3
energy change 2 ± 2 kJ/mol, Ea = 91 ± 2 kJ/mol

CN[PH:1][S:2][C:3](=O)[NH2:4]>>CN[PH:1][NH2:4].O=[C:3]=[S:2]
broken P1–S2, C3–N4; formed P1–N4
energy change 22 ± 2 kJ/mol, Ea = 158 ± 2 kJ/mol

CNPSC([NH2:1])=[O:2]>>CNPSC(=[NH:1])[OH:2]
broken N1–H3; formed O2–H3
energy change 49 ± 2 kJ/mol, Ea = 184 ± 2 kJ/mol

CNP[S:1][C:2](=O)[NH2:3]>>CNP[SH:1].O=[C:2]=[NH:3]
broken S1–C2, N3–H4; formed S1–H4
energy change 56 ± 2 kJ/mol, Ea = 208 ± 2 kJ/mol